Computed reactions, easiest found (gas phase, electronic energies; reactants and products apart; ±0.6 kcal/mol)

reaction, barrier, reaction energy (kcal/mol)
C[C@@H](Cl)[C@H]1CO1.FC#CC(F)S>>C[C@@H](Cl)[C@H]1COC(F)=C1[C@H](F)S  43  -86
C[C@@H](Cl)[C@H]1CO1.FC#CC(F)S>>C[C@@H](Cl)[C@@H]1OC[C@]1(F)/C(S)=C\F  52  -61
C=CC(N)(N)CC[SiH3]>>C=C[SiH3].CC=C(N)N  55  17
C=CC(N)(N)CC[SiH3]>>C=CC(=N)CC[SiH3].N  56  9
C=CC(N)(N)CC[SiH3]>>C=CC(N)(CC)N[SiH3]  59  -14
C=CC(N)(N)CC[SiH3]>>C=CC(=N)N.CC[SiH3]  80  7
C=CC(N)(N)CC[SiH3]>>C=C.N=C(N)CC[SiH3]  81  10
C=C=C(F)N(N)CC>>C=C[C-](F)/[N+](N)=C\C  37  11
C=C=C(F)N(N)CC>>C=C.C=C/C(F)=N/N  46  -11
C=C=C(F)N(N)CC>>C=C=C(F)/N=C\C.N  78  -9